Computed activation energies (gas phase, no zero-point energy; closed-shell steps only)

{
 "reactant": "O=C(CO)C1CO1",
 "reactions_kcal_mol": [
  {
   "product": "O=CCC(=O)CO",
   "barrier": 58,
   "error": 2
  },
  {
   "product": "O/C=C(/O)C1CO1",
   "barrier": 74,
   "error": 1,
   "type": "[1,3] hydrogen shift"
  },
  {
   "product": "C1CO1.C=O.[C-]#[O+]",
   "barrier": 74,
   "error": 1
  },
  {
   "product": "OC/C(O)=C1/CO1",
   "barrier": 75,
   "error": 1,
   "type": "[1,3] hydrogen shift"
  }
 ]
}

* * *

{
 "reactant": "C=CCC(=O)C1CO1",
 "reactions_kcal_mol": [
  {
   "product": "C=CCC(=O)CC=O",
   "barrier": 56,
   "error": 2
  },
  {
   "product": "C1=C[C@H]([C@H]2CO2)OC1",
   "barrier": 70,
   "error": 1
  },
  {
   "product": "C=CC/C(O)=C1/CO1",
   "barrier": 72,
   "error": 1,
   "type": "[1,3] hydrogen shift"
  },
  {
   "product": "C[C@H]1CC(=O)[C@H]2O[C@@H]12",
   "barrier": 91,
   "error": 1
  }
 ]
}

* * *

{
 "reactant": "O=C(c1ccco1)C1CO1",
 "reactions_kcal_mol": [
  {
   "product": "CC(=O)C(=O)c1ccco1",
   "barrier": 59,
   "error": 2
  },
  {
   "product": "O/C(=C1\\CO1)c1ccco1",
   "barrier": 69,
   "error": 1,
   "type": "[1,3] hydrogen shift"
  },
  {
   "product": "O=C1c2occc2CC1O",
   "barrier": 89,
   "error": 1
  }
 ]
}

* * *

{
 "reactant": "CN(C)C(=O)C1CO1",
 "reactions_kcal_mol": [
  {
   "product": "C[N+](C)=C1OCC1[O-]",
   "barrier": 54,
   "error": 1,
   "type": "[1,4] shift of a group"
  },
  {
   "product": "CC(=O)C(=O)N(C)C",
   "barrier": 58,
   "error": 2
  },
  {
   "product": "CN(C)C(=O)CC=O",
   "barrier": 61,
   "error": 2
  },
  {
   "product": "CN(C)/C(O)=C1/CO1",
   "barrier": 64,
   "error": 1,
   "type": "[1,3] hydrogen shift"
  }
 ]
}